Isomers by computed energy, kJ/mol (gas phase, electronic energies; best shapes found; from a machine-learned potential, ±2 kJ/mol)

| isomer | energy |
|---|---|
| C=NC(=S)N(C=O)CCC | 0 |
| C=NC(=S)N1COC(C)C1 | 37 |
| SC1=NCCC2CN1CO2 | 53 |
| C=NC(=S)N(/C=C/C)CO | 68 |
| C/N=C(/[S-])[N+]1=CC(C)OC1 | 174 |

---

| isomer | energy |
|---|---|
| O/C=N\NPF | 0 |
| NNP(F)C=O | 21 |
| OC1NNP1F | 46 |

---

| isomer | energy |
|---|---|
| C=CCC1CC=NC1 | 0 |
| C1=NC[C@@H]2C[C@@H]2CC1 | 39 |
| C=C/C=C\C/N=C/C | 62 |
| C=CCC(=C)/N=C\C | 65 |
| C=C/C=C/C/N=C\C | 72 |
| C=C/C=C/CNC=C | 74 |
| C=C/C=C\C/N=C\C | 74 |
| C=CCC1CN1C=C | 143 |

---

| isomer | energy |
|---|---|
| CCOC1OCON=C1C | 0 |
| C=C1NOCOC1OCC | 72 |
| CCO/C(OC)=C(\C)N=O | 91 |